[1,2] shift of a group, calculated barrier and reaction energy (electronic energies, gas phase; closed-shell steps only)

(barrier, reaction energy; kcal/mol)
O=C1BCCC2NN12 → [O+]#C[BH-]1CCC2NN12: 15.8 ± 0.6, -19.1 ± 0.6
C/C=C(/C)SN(C)SC → C/C=C(C)\S(=N\C)SC: 46.8 ± 2.1, 16.2 ± 0.6
CC[C@H]1SSC[C@@H]1N → CCC1C(N)CS1=S: 56.6 ± 2.1, 23.9 ± 0.6
CC/C(CO)=C(/F)SN → CC/C(CO)=C(/F)[NH2+][S-]: 65.2 ± 0.7, 23.8 ± 0.7
CC1(F)CN(N)PCO1 → CC1(F)CN=[PH](N)CO1: 69.6 ± 0.7, -22.0 ± 0.7
CCB(C)OCPC → C=[PH](C)OB(C)CC: 70.4 ± 0.6, 2.6 ± 0.6